Computed barriers and reaction energies (gas phase, electronic energies; products apart; closed-shell steps only)

reactant: C[C:1]1(C)[C@@H:2](O)[CH2:3][C@@H:4]1P
product: C[C:1](C)=[CH:2]O.P[CH:4]=[CH2:3]
bonds: broken C1–C4, C2–C3
barrier: 266 ± 9 kJ/mol
reaction energy: 87 ± 2 kJ/mol

reactant: CC1(C)[C@@H](P)[CH2:3][C@@H:1]1[OH:2]
product: CC(C)(C(P)[CH3:3])[CH:1]=[O:2]
bonds: broken C1–C3, O2–H4; formed C3–H4
barrier: 322 ± 2 kJ/mol
reaction energy: -43 ± 2 kJ/mol

reactant: C[C:1]1(C)[C@@H](P)C[C@@H:2]1[OH:3]
product: C[CH:1](C)C(P)C[CH:2]=[O:3]
bonds: broken C1–C2, O3–H4; formed C1–H4
barrier: 325 ± 2 kJ/mol
reaction energy: -35 ± 2 kJ/mol

reactant: C[C:2]1([CH3:1])[C@@H](O)C[C@@H:3]1P
product: C[C:2](C(O)C[CH2:3]P)=[CH2:1]
bonds: broken C1–H4, C2–C3; formed C3–H4
barrier: 382 ± 2 kJ/mol
reaction energy: -9 ± 2 kJ/mol

reactant: CC1(C)[C@@H](O)[CH2:1][C@@H:2]1[PH2:3]
product: CC1(C)C(O)[CH2:1][PH:3][CH2:2]1
bonds: broken C1–C2, P3–H4; formed C1–P3, C2–H4
barrier: 456 ± 9 kJ/mol
reaction energy: -101 ± 2 kJ/mol


reactant: O=C(CNO)[CH:1]1C=C[CH2:2]1
product: O=C(CNO)/[CH:1]=C/C=[CH2:2]
bonds: broken C1–C2
barrier: 136 ± 3 kJ/mol
reaction energy: -54 ± 3 kJ/mol

reactant: O=C(C1C=CC1)[CH2:1][NH:2][OH:3]
product: O=C(C1C=CC1)[CH:1]=[NH:2].[OH2:3]
bonds: broken C1–H4, N2–O3; formed O3–H4
barrier: 226 ± 3 kJ/mol
reaction energy: -96 ± 3 kJ/mol

reactant: O=C(C[NH:1]O)C1C[CH:3]=[CH:2]1
product: O=C1C[N:1](O)[C@@H:2]2[C@H]1C[CH2:3]2
bonds: broken N1–H4; formed N1–C2, C3–H4
barrier: 228 ± 3 kJ/mol
reaction energy: -80 ± 3 kJ/mol

reactant: O=C(C1C=CC1)[CH2:1]N[OH:2]
product: O=C(C1C=CC1)/[CH:1]=[NH+]/[O-:2].[H:3][H:4]
bonds: broken C1–H3, O2–H4; formed H3–H4
barrier: 265 ± 3 kJ/mol
reaction energy: 121 ± 3 kJ/mol


reactant: C/C(=[NH+]\[BH3-:2])c1ccc(C)c[cH:1]1
product: CC1=C[CH2:1]/C(=C(/C)N[BH2:2])C=C1
bonds: broken B2–H3; formed C1–H3
barrier: 214 ± 3 kJ/mol
reaction energy: 4 ± 3 kJ/mol


reactant: N[C:1](N)([F:2])[SH:3]
product: N[C:1](N)=[S:3].[FH:2]
bonds: broken C1–F2, S3–H4; formed F2–H4
barrier: 99 ± 2 kJ/mol
reaction energy: -26 ± 1 kJ/mol

reactant: N[C:2](S)([NH2:1])[F:3]
product: N[C:2](S)=[NH:1].[FH:3]
bonds: broken N1–H4, C2–F3; formed F3–H4
barrier: 136 ± 2 kJ/mol
reaction energy: 28 ± 1 kJ/mol

reactant: NC(F)([NH2:1])[SH:2]
product: NC(F)([NH3+:1])[S-:2]
bonds: broken S2–H3; formed N1–H3
barrier: 140 ± 1 kJ/mol
reaction energy: 81 ± 1 kJ/mol

reactant: N[C:2](F)([NH2:1])[SH:3]
product: N[C:2](F)=[NH:1].[SH2:3]
bonds: broken N1–H4, C2–S3; formed S3–H4
barrier: 152 ± 1 kJ/mol
reaction energy: 33 ± 1 kJ/mol

reactant: N[C:2](F)([NH2:1])[SH:3]
product: N[C:2](F)=[S:3].[NH3:1]
bonds: broken N1–C2, S3–H4; formed N1–H4
barrier: 152 ± 2 kJ/mol
reaction energy: 21 ± 1 kJ/mol